Calculated relative energies of isomers, kcal/mol (gas phase, electronic energies; best shapes found; machine-learned potential, ±0.7 kcal/mol)

| isomer | energy |
|---|---|
| CC1=C(C)/C(=C\C=C\F)S1 | 0.0 |
| CC1=C(C)/C(=C2/CC2F)S1 | 20.9 |
| CC(=S)C(C)=C=C1CC1F | 29.1 |
| CC1=C(C2=C(F)C2)SC1C | 37.6 |